[1,5] hydrogen shift, calculated (electronic energies, gas phase; closed-shell steps only; from a machine-learned potential, ±0.6 kcal/mol)

(barrier, reaction energy; kcal/mol)
C=C(/N=C(/C)O)C(C)C>>CC(=O)/N=C(\C)C(C)C  25  -8
CC#CC1=CCC=C1C>>CC#CC1=C(C)CC=C1  31  0
C=C/C(B(C)C)=C(\N)O>>C/C=C(/B(C)C)C(=N)O  32  0
COC(N)=C=C=C=O>>COC(=N)C#CC=O  35  -19
O=C1C=CC=CC1F>>O=C1CC=CC=C1F  40  -4
O=C1C=CC=CC1OC(F)(F)F>>O=C1CC=CC=C1OC(F)(F)F  42  -3
O=C1C=CC=CC1CF>>O=C1CC=CC=C1CF  43  -2
C=C=C(C=C)C(Cl)=C=S>>C#C/C(=C\C)C(Cl)=C=S  45  -4
NSC(=C=S)C1=CCC1>>NS/C(C=S)=C1\C=CC1  84  0
O=C1OCC=C(Cl)C1=O>>O=c1occc(Cl)c1O  85  -14